Loss of hydrogen bromide: 12 computed examples (electronic energies, gas phase; closed-shell steps only; machine-learned potential, ±0.6 kcal/mol)

(barrier; kcal/mol)
- CC1=CC(Br)NN1 → Br.Cc1ccn[nH]1: 3
- C[C@@](F)(NNBr)[C@@]1(O)C[SiH2]1 → Br.C[C@@](F)(N=N)[C@@]1(O)C[SiH2]1: 16
- C[C@@](O)(Br)[C@H]1C[C@@H]1S → Br.CC(=O)[C@H]1C[C@@H]1S: 24
- C[C@@]1(F)CC[C@](O)(F)O[C@H]1Br → Br.CC(F)(C=O)CCC(=O)F: 29
- O=C(O)OC(O)Br → Br.O=COC(=O)O: 29
- C=NC(=C)NCBr → Br.C=NC(=C)N=C: 30
- C=NC(Br)CNN → Br.C=N/C=C\NN: 35
- O=C(CO)C(S)Br → Br.O=C(C=S)CO: 45
- C/N=C(\Br)C1=CCC1 → Br.CN=C=C1C=CC1: 48
- CC=C=C(C(C)=O)C(C)Br → Br.C=CC(=C=CC)C(C)=O: 48
- C=C(O)C(N)CC(F)(Br)Br → Br.C=C(O)C(N)/C=C(\F)Br: 57
- CC(CBr)OC(O)O → Br.C=C(C)OC(O)O: 62